Isomers by computed energy, kcal/mol (electronic energies, gas phase; best shapes found; ±0.5 kcal/mol)

CC1=CCC(Cl)O1 < CC1=CC(Cl)CO1 < CC1(Cl)C=CCO1 < CC(=O)[C@@H]1C[C@@H]1Cl
0, 1, 3, 11

C[C@@H](C=O)[C@@H](C)CC#N < C/C(CO)=C(\C)CC#N < C[C@@H](CC#N)[C@]1(C)CO1
0, 11, 18